Calculated reactions, lowest barriers found (gas phase, no zero-point energy; reactants and products apart; closed-shell steps only; machine-learned potential)

Reactions of OCC1CCP1
→ C=CCCPO: reaction energy -14.2 ± 0.4 kcal/mol, barrier 64.2 ± 0.4 kcal/mol
→ OC1CCPC1: reaction energy -18.8 ± 0.4 kcal/mol, barrier 73.4 ± 0.5 kcal/mol

* * *

Reactions of CCc1cnoc1
→ CCC(=C=N)C=O: reaction energy -3.5 ± 0.5 kcal/mol, barrier 62.4 ± 0.5 kcal/mol
→ C1=NOCC12CC2: reaction energy 29.6 ± 0.5 kcal/mol, barrier 88.1 ± 2.1 kcal/mol
→ CCC(=C=O)C=N: reaction energy -7.0 ± 0.5 kcal/mol, barrier 92.0 ± 0.5 kcal/mol
→ C1=C2CCC2ON1: reaction energy 54.0 ± 0.5 kcal/mol, barrier 120.8 ± 0.5 kcal/mol

* * *

Reactions of O[C@@H]1C[C@H](C2=NC2)N1
→ NC(CC=O)C1=NC1: reaction energy -11.4 ± 0.6 kcal/mol, barrier 42.1 ± 0.6 kcal/mol
→ CC(NC=O)C1=NC1: reaction energy -27.3 ± 0.6 kcal/mol, barrier 69.2 ± 0.6 kcal/mol

* * *

Reactions of C=C1N[SiH2]1.ClC1OC12CC2
→ C=C1NC2(CC2)C(Cl)O[SiH2]1: reaction energy -95.6 ± 0.7 kcal/mol, barrier 27.0 ± 0.8 kcal/mol

* * *

Reactions of O=C=CC1CC1=S
→ C=C1C=CC(=O)S1: reaction energy -54.3 ± 0.5 kcal/mol, barrier 9.8 ± 0.5 kcal/mol
→ C=C([S-])/C=C/C#[O+]: reaction energy 4.7 ± 2.1 kcal/mol, barrier 12.0 ± 0.5 kcal/mol
→ O=C1C=CC[C]S1: reaction energy 1.0 ± 0.5 kcal/mol, barrier 31.6 ± 2.1 kcal/mol
→ O=C1C=CCC1=S: reaction energy -40.4 ± 0.5 kcal/mol, barrier 38.9 ± 2.1 kcal/mol

* * *

Reactions of C/N=C1/CSN1.NC1NC[SiH2]1
→ C/N=C1/CSN[SiH2]CNC1N: reaction energy -57.0 ± 0.8 kcal/mol, barrier 36.1 ± 0.8 kcal/mol

* * *

Reactions of O=C1CC(CF)S1
→ C=CCF.O=C=S: reaction energy 3.6 ± 0.5 kcal/mol, barrier 51.3 ± 0.5 kcal/mol
→ O=C1CC(F)CS1: reaction energy -13.2 ± 0.5 kcal/mol, barrier 61.2 ± 0.5 kcal/mol
→ O=C=CC(S)CF: reaction energy 19.0 ± 0.5 kcal/mol, barrier 65.1 ± 0.5 kcal/mol
→ C=C1CC(=O)S1.F: reaction energy 12.2 ± 0.5 kcal/mol, barrier 68.7 ± 0.5 kcal/mol
→ O=CCC(=S)CF: reaction energy 17.1 ± 0.5 kcal/mol, barrier 74.6 ± 0.5 kcal/mol
→ OC1=CC(CF)S1: reaction energy 24.0 ± 0.5 kcal/mol, barrier 85.4 ± 0.5 kcal/mol

* * *

Reactions of C/C=C(\CN)P(C)C
→ C=CC(=C)P(C)C.N: reaction energy 11.8 ± 0.6 kcal/mol, barrier 47.5 ± 0.6 kcal/mol

* * *

Reactions of C/N=C(\C)C1(C(=N)O)CC1
→ C/N=C(\C)C1(C(N)=O)CC1: reaction energy -8.5 ± 0.7 kcal/mol, barrier 37.1 ± 0.7 kcal/mol
→ C=C/C(C(=N)O)=C(/C)NC: reaction energy 0.8 ± 0.7 kcal/mol, barrier 62.6 ± 0.7 kcal/mol
→ C/C=C(C(=N)O)/C(C)=N/C: reaction energy -1.6 ± 0.7 kcal/mol, barrier 66.1 ± 2.1 kcal/mol
→ CCC1(/C(C)=N/C)OC1=N: reaction energy 20.9 ± 0.7 kcal/mol, barrier 68.0 ± 0.7 kcal/mol
→ C/N=C(\C)C1(C#N)CC1.O: reaction energy 12.6 ± 0.7 kcal/mol, barrier 68.9 ± 0.7 kcal/mol
→ CCC1(/C(C)=N/C)NC1=O: reaction energy 15.4 ± 0.7 kcal/mol, barrier 70.5 ± 0.7 kcal/mol

* * *

Reactions of C#CP1CCC1.CC1C=CPN1
→ C[C@@H]1NP=C[C@H]1/C=C/P1CCC1: reaction energy -40.2 ± 0.8 kcal/mol, barrier 27.1 ± 0.8 kcal/mol
→ C=C(C1C=C(C)NP1)P1CCC1: reaction energy -40.1 ± 0.8 kcal/mol, barrier 35.2 ± 0.8 kcal/mol

* * *

Reactions of CC(=C=C=C(N)S)/C=C(\C)O
→ CC(=C=C=C([NH3+])[S-])/C=C(\C)O: reaction energy 19.2 ± 0.8 kcal/mol, barrier 32.7 ± 0.8 kcal/mol
→ CC1=CC(C)(O)C1=C=C(N)S: reaction energy 3.4 ± 0.8 kcal/mol, barrier 33.4 ± 0.8 kcal/mol
→ CC(=C=CC(N)=S)/C=C(\C)O: reaction energy -24.7 ± 0.8 kcal/mol, barrier 33.5 ± 0.8 kcal/mol

* * *

Reactions of CC(C=N)C=N.NN[C]C1=CC1
→ C[C@@H](C=N)[C@H](N)NN[C]C1=CC1: reaction energy -17.9 ± 0.8 kcal/mol, barrier 35.8 ± 0.8 kcal/mol